Calculated reactions, lowest barriers found (gas phase, no zero-point energy; products apart)

reactant: C=C=C(C)/C=C/NC
product: C=C1C(C)=CC1NC
barrier: 29.8 ± 0.6 kcal/mol
reaction energy: -1.1 ± 0.6 kcal/mol

reactant: C=C=C(C)/C=C/NC
product: C#C/C(C)=C\CNC
barrier: 52.2 ± 0.6 kcal/mol
reaction energy: 6.0 ± 0.6 kcal/mol

reactant: C=C=C(C)/C=C/NC
product: C/N=C/C1C(C)=C1C
barrier: 58.5 ± 0.6 kcal/mol
reaction energy: 10.2 ± 0.6 kcal/mol

reactant: C=C=C(C)/C=C/NC
product: C=C=C(C)C/C=N/C
barrier: 62.3 ± 0.6 kcal/mol
reaction energy: -1.1 ± 0.6 kcal/mol


reactant: C=C=CC(C)(F)SC
product: C=C/C=C(/C)F.C=S
barrier: 39.3 ± 0.6 kcal/mol
reaction energy: 11.1 ± 0.6 kcal/mol

reactant: C=C=CC(C)(F)SC
product: C=C/C=C(\C)F.C=S
barrier: 40.8 ± 0.6 kcal/mol
reaction energy: 12.0 ± 0.6 kcal/mol

reactant: C=C=CC(C)(F)SC
product: C=C(F)/C=C(/C)SC
barrier: 55.3 ± 0.6 kcal/mol
reaction energy: -13.3 ± 0.6 kcal/mol

reactant: C=C=CC(C)(F)SC
product: C#C/C=C(\C)SC.F
barrier: 55.7 ± 0.6 kcal/mol
reaction energy: 11.4 ± 0.6 kcal/mol

reactant: C=C=CC(C)(F)SC
product: C#C/C=C(\C)F.CS
barrier: 59.4 ± 0.6 kcal/mol
reaction energy: 20.8 ± 0.6 kcal/mol

reactant: C=C=CC(C)(F)SC
product: C#C/C=C(/C)F.CS
barrier: 62.5 ± 0.6 kcal/mol
reaction energy: 21.5 ± 0.6 kcal/mol


reactant: C=C1OC(=S)C(=O)CCC1O
product: C=C1O[C@@]2(S)O[C@@H]1CCC2=O
barrier: 37.6 ± 0.8 kcal/mol
reaction energy: -10.9 ± 0.8 kcal/mol

reactant: C=C1OC(=S)C(=O)CCC1O
product: O=C1COC(=C=S)CCC1O
barrier: 47.1 ± 2.1 kcal/mol
reaction energy: 10.8 ± 0.8 kcal/mol

reactant: C=C1OC(=S)C(=O)CCC1O
product: C=C1OC(=S)[C@@]2(O)CC[C@@H]1O2
barrier: 59.3 ± 0.8 kcal/mol
reaction energy: -10.1 ± 0.8 kcal/mol

reactant: C=C1OC(=S)C(=O)CCC1O
product: C=CC(=O)C(=S)O/C(C)=C\O
barrier: 62.8 ± 0.8 kcal/mol
reaction energy: 10.2 ± 0.8 kcal/mol

reactant: C=C1OC(=S)C(=O)CCC1O
product: C#CC(O)CCC(=O)C(O)=S
barrier: 73.8 ± 0.8 kcal/mol
reaction energy: 14.4 ± 0.8 kcal/mol

reactant: C=C1OC(=S)C(=O)CCC1O
product: C=C(C=O)OC(=S)C(=O)CC
barrier: 89.8 ± 0.8 kcal/mol
reaction energy: 4.4 ± 0.8 kcal/mol

reactant: C=C1OC(=S)C(=O)CCC1O
product: C=COC(=S)C(=O)CCC=O
barrier: 89.9 ± 0.8 kcal/mol
reaction energy: 3.8 ± 0.8 kcal/mol